Loss of hydrogen bromide, calculated reaction energy (electronic energies, gas phase; products apart; closed-shell steps only; machine-learned potential, ±0.6 kcal/mol)

(reaction energy; kcal/mol)
CC1(C)SCCOC1CBr → Br.C=C1OCCSC1(C)C: +19.2
NSC(Br)(CO)CS → Br.NS/C(=C/S)CO: +21.3
CCC(Br)(C=N)C=C=CO → Br.CC/C(C=N)=C\C#CO: +19.1
CC(N)(Br)C(=O)F → Br.CC(=N)C(=O)F: +17.5
CCC(Br)(C=N)C=C=CO → Br.CCC(=C=N)C=C=CO: +22.3
C=C(C(=O)O)C(C)Br → Br.C=CC(=C)C(=O)O: +20.6